Calculated relative energies of isomers, kcal/mol (gas phase, electronic energies; best shapes found; machine-learned potential, ±0.3 kcal/mol)

CC1=CC(=N)C(C)C1=S < C[C@H]1C(=S)[C@]1(C)C=C=N < C[C@H]1C(=S)[C@]1(C)[C@H]1C=N1
0.0, 56.7, 73.7

NC(=O)NS < N/C(O)=N\S < N=C(O)NS < N=C(N)OS
0.0, 13.1, 15.3, 26.1